Calculated reactions, lowest barriers found (gas phase, no zero-point energy; products in contact; from a machine-learned potential)

reactant: CC(C)(C)CS(=O)[O-]
product: CC(C)(C)/C=S(\[O-])O
reaction energy: +36.7 ± 0.6 kcal/mol
barrier: 45.2 ± 0.6 kcal/mol

reactant: CC(C)(C)CS(=O)[O-]
product: CC(C)(C)/C=S(/[O-])O
reaction energy: +36.7 ± 0.6 kcal/mol
barrier: 46.4 ± 0.6 kcal/mol

reactant: CC(C)(C)CS(=O)[O-]
product: C=C(C)C.C=S([O-])O
reaction energy: +53.6 ± 0.6 kcal/mol
barrier: 72.7 ± 0.6 kcal/mol

reactant: CC(C)(C)CS(=O)[O-]
product: C=S([O-])OC(C)(C)C
reaction energy: +42.0 ± 0.6 kcal/mol
barrier: 83.3 ± 2.1 kcal/mol

reactant: CCCS(=O)[O-]
product: C=CC.[O-]SO
reaction energy: +38.1 ± 0.4 kcal/mol
barrier: 44.0 ± 0.5 kcal/mol

reactant: CCCS(=O)[O-]
product: CC/C=S(\[O-])O
reaction energy: +37.3 ± 0.4 kcal/mol
barrier: 46.3 ± 0.4 kcal/mol

reactant: CCCS(=O)[O-]
product: CC/C=S(/[O-])O
reaction energy: +36.9 ± 0.4 kcal/mol
barrier: 47.6 ± 0.4 kcal/mol

reactant: CCCS(=O)[O-]
product: C=C.C=S([O-])O
reaction energy: +60.2 ± 0.4 kcal/mol
barrier: 72.7 ± 0.4 kcal/mol

reactant: CCCS(=O)[O-]
product: C=C.O=S=O.[CH3-]
reaction energy: +72.0 ± 2.0 kcal/mol
barrier: 78.6 ± 2.1 kcal/mol

reactant: O=S([O-])Cc1ccc(Cl)cc1
product: [O-]/S(O)=C/c1ccc(Cl)cc1
reaction energy: +25.5 ± 0.8 kcal/mol
barrier: 41.2 ± 0.8 kcal/mol

reactant: O=S([O-])Cc1ccc(Cl)cc1
product: C=C1C=CC(Cl)=CC1S(=O)[O-]
reaction energy: +24.0 ± 0.8 kcal/mol
barrier: 43.8 ± 2.2 kcal/mol

reactant: O=S([O-])Cc1ccc(Cl)cc1
product: C=S=O.[O-]c1ccc(Cl)cc1
reaction energy: +31.4 ± 0.8 kcal/mol
barrier: 64.7 ± 0.8 kcal/mol

reactant: O=S([O-])Cc1ccc(Cl)cc1
product: O=S(O)Cc1c[c-]c(Cl)cc1
reaction energy: +50.3 ± 0.8 kcal/mol
barrier: 76.8 ± 0.8 kcal/mol

reactant: O=S([O-])Cc1ccc(Cl)cc1
product: C#C/C=C\C1=COS(=O)C1.[Cl-]
reaction energy: +57.2 ± 0.8 kcal/mol
barrier: 102.1 ± 0.8 kcal/mol

reactant: C#CCCS(=O)[O-]
product: O=S1CC[C-]=CO1
reaction energy: +35.6 ± 0.5 kcal/mol
barrier: 36.3 ± 0.5 kcal/mol

reactant: C#CCCS(=O)[O-]
product: [C-]#CCCS(=O)O
reaction energy: +30.7 ± 0.5 kcal/mol
barrier: 36.5 ± 0.5 kcal/mol

reactant: C#CCCS(=O)[O-]
product: C#CC/C=S(\[O-])O
reaction energy: +38.5 ± 0.5 kcal/mol
barrier: 47.4 ± 0.5 kcal/mol

reactant: C#CCCS(=O)[O-]
product: C#CC/C=S(/[O-])O
reaction energy: +39.2 ± 0.5 kcal/mol
barrier: 49.3 ± 0.5 kcal/mol

reactant: C#CCCS(=O)[O-]
product: O=S1CCO1.[C-]#C
reaction energy: +62.6 ± 0.5 kcal/mol
barrier: 68.7 ± 0.5 kcal/mol